Computed reactions, easiest found (gas phase, no zero-point energy; products apart; closed-shell steps only; machine-learned potential, ±0.04 eV)

reaction, reaction energy, barrier (eV)
FCCc1cccc(C(F)F)c1 -> C=Cc1cccc(C(F)F)c1.F | +0.47 | 2.67
CC#CN(CC)CCC(C)C -> C=C.CC=C=NCCC(C)C | +0.45 | 2.27